Computed reactions and their energies (gas phase, no zero-point energy; reactants and products apart; from a machine-learned potential, ±0.03 eV)

CC12CCNC[O+:4]1[BH2-:1][C:2]2=[NH:3]>>CC1([C:2]#[N+:3][BH3-:1])CCNC[O:4]1
broken B1-C2, B1-O4, N3-H5; formed B1-N3, B1-H5
reaction energy +0.02 eV

---

CN(N)/[CH:2]=[N:1]/C.FCC(Cl)[SiH3:3]>>CN(N)[CH2:2][N:1](C)[SiH2:3]C(Cl)CF
broken Si3-H4; formed N1-Si3, C2-H4
reaction energy -1.32 eV

CN(N)/[CH:2]=[N:1]/C.FC[CH:3]([SiH3])Cl>>CN(N)[C@@H:2]([NH:1]C)[C@:3]([SiH3])(Cl)CF
broken C3-H4; formed N1-H4, C2-C3
reaction energy -0.43 eV

---

C[C:1]1=C=C[C@@H:2]2C=NO[C@@:3]1(C)[O:4]2>>C[C:1]#C/C=[CH:2]\C=N/O[C:3](C)=[O:4]
broken C1-C3, C2-O4
reaction energy -1.27 eV

CC1=[C:1]=C[C@H]2O[C@:4]1(C)[O:3]N=[CH:2]2>>CC1=[C:4](C)O[C@@H]2C=[C:1]1[C@@H:2]2N=[O:3]
broken O3-C4; formed C1-C2
reaction energy +2.11 eV

CC1=C=C[C@H]2O[C@]1(C)O[N:2]=[CH:1]2>>CC1=C=C[C@H]2O[C@]1(C)O[NH:2][C:1]2
broken C1-H3; formed N2-H3
reaction energy +1.44 eV

---

C[C@@](N)(CN)[C@@:1](CN)([NH2:2])[F:3]>>CC(N)(CN)[C:1](CN)=[NH:2].[FH:3]
broken C1-F3, N2-H4; formed F3-H4
reaction energy +0.65 eV

C[C@@](N)(CN)[C@@:1](N)([F:2])[CH2:3]N>>CC(N)(CN)/[C:1](N)=[CH:3]/N.[FH:2]
broken C1-F2, C3-H4; formed F2-H4
reaction energy +0.64 eV

C[C@@:1]([C@@](N)(F)CN)([NH2:2])[CH2:3][NH2:4]>>C[C:1](C(N)(F)CN)=[NH:2].[CH2-:3][NH3+:4]
broken C1-C3, N2-H5; formed N4-H5
reaction energy +3.75 eV

C[C@@:1](N)(CN)[C@@:2](F)(CN)[NH2:3]>>C[CH:1](N)CN.NC[C:2](F)=[NH:3]
broken C1-C2, N3-H4; formed C1-H4
reaction energy +0.85 eV

C[C@@](N)(CN)[C@@:1](N)(F)[CH2:2][NH2:3]>>C[C@@](N)(CN)[C@@H:1](N)F.[CH2:2]=[NH:3]
broken C1-C2, N3-H4; formed C1-H4
reaction energy +0.99 eV